Calculated reactions, lowest barriers found (gas phase, no zero-point energy; relative to separate molecules)

Start: C=CC=C.N=Cc1ccc(F)cc1

| product | barrier (kcal/mol) | reaction energy (kcal/mol) |
|---|---|---|
| C=C[C@H]1C[C@@H]2C=C(F)[C@H]1C=C2C=N | 36.1 ± 0.9 | +5.0 ± 0.9 |
| C=C=CCC(N)c1ccc(F)cc1 | 45.4 ± 0.9 | -3.7 ± 0.9 |
| C=C/C=C/C1C=C(C=N)CC=C1F | 60.2 ± 0.9 | +8.2 ± 0.9 |

Start: C=C/C=C/OC.CC(C)C=N

| product | barrier (kcal/mol) | reaction energy (kcal/mol) |
|---|---|---|
| CO[C@H]1C=CC[C@@H](C(C)C)N1 | 26.8 ± 0.8 | -31.1 ± 0.8 |

Start: C=C/C=C/OC.CP(C)C=N

| product | barrier (kcal/mol) | reaction energy (kcal/mol) |
|---|---|---|
| CO[C@H]1C=CC[C@H](P(C)C)N1 | 20.9 ± 0.8 | -33.4 ± 0.8 |

Start: C=C/C=C\OC.N=CCCO

| product | barrier (kcal/mol) | reaction energy (kcal/mol) |
|---|---|---|
| C=CCC(OC)OCCC=N | 49.6 ± 0.8 | -12.3 ± 0.8 |
| C=CC(COC)OCCC=N | 62.6 ± 0.8 | -6.9 ± 0.8 |

Start: C=C/C=C/OC.C=CCC=N

| product | barrier (kcal/mol) | reaction energy (kcal/mol) |
|---|---|---|
| CO[C@H]1C=CC[C@@H](CC=N)C1 | 25.2 ± 0.8 | -39.6 ± 0.8 |

Start: C=C/C=C/OC.N=CB(O)O

| product | barrier (kcal/mol) | reaction energy (kcal/mol) |
|---|---|---|
| C/[O+]=C/C=C/CNC=[B-](O)O | 30.9 ± 0.8 | +23.8 ± 0.8 |
| CO/C=C/CC/N=C\B(O)O | 90.8 ± 0.8 | -7.1 ± 0.8 |

Start: C=C/C=C/OC.COC=N

| product | barrier (kcal/mol) | reaction energy (kcal/mol) |
|---|---|---|
| C/C=C\C(OC)C(=N)OC | 45.4 ± 0.7 | -19.1 ± 0.7 |
| C=CCC(/N=C/OC)OC | 58.0 ± 0.7 | -15.8 ± 0.7 |
| CO/C=C/C(C)COC=N | 60.4 ± 2.1 | -21.2 ± 0.7 |
| CCC(/C=C/OC)OC=N | 82.9 ± 0.7 | -23.0 ± 0.7 |

Start: C=C/C=C\OC.N=CCC(=O)O

| product | barrier (kcal/mol) | reaction energy (kcal/mol) |
|---|---|---|
| C=CCC(OC)OC(=O)CC=N | 28.5 ± 0.8 | -14.3 ± 0.8 |